Calculated barriers (gas phase, electronic energies; machine-learned potential)

Start: ON1CN1C#CCl
- O=NCN=C=CCl: barrier 80 ± 2 kJ/mol
- O/N=C/N=C=CCl: barrier 211 ± 9 kJ/mol